Calculated relative energies of isomers, eV (gas phase, no zero-point energy; best shapes found; ±0.03 eV)

| isomer | energy |
|---|---|
| C[C@H]1OC[C@@](C)(F)[C@@H]1C | 0.00 |
| C/C=C(\C)C(C)(F)CO | 0.45 |
| CC[C@]1(C)OC[C@@]1(C)F | 0.70 |

| isomer | energy |
|---|---|
| C#CC(=C)C(=O)CBr | 0.00 |
| C#C/C(=C/C=O)CBr | 0.13 |
| C#CC(=C)[C@H]1O[C@H]1Br | 1.10 |